Computed activation energies (electronic energies, gas phase; relative to separate molecules; closed-shell steps only)

**CCNN(C)/C=C/O**

| product | barrier (kcal/mol) | kind |
|---|---|---|
| C/N=C\CO.CC=N | 42.2 ± 0.7 |  |
| CCNN(C)CC=O | 63.4 ± 0.6 | [1,3] hydrogen shift |
| C/N=C\C=O.CCN | 67.8 ± 0.6 |  |


**CC(C)(Br)C#N.O=C1COC1Cl**

| product | barrier (kcal/mol) | kind |
|---|---|---|
| CC(C)(Br)C(=N)OC1=COC1Cl | 42.4 ± 0.9 | addition |
| CC(C)(Br)C(=N)OC1=C(Cl)OC1 | 42.4 ± 0.9 | addition |


**C#CC(=O)NCCSC**

| product | barrier (kcal/mol) | kind |
|---|---|---|
| C#C/C(O)=N\CCSC | 47.7 ± 0.6 | [1,3] hydrogen shift |
| C#CC(=N)O.C=CSC | 62.0 ± 0.6 |  |
| C#C.CSCCN=C=O | 75.1 ± 0.6 | loss of acetylene |
| CSCC/N=C1/C=CO1 | 112.7 ± 0.7 |  |


**CC(C)=C=C1CC(C)(C)O1**

| product | barrier (kcal/mol) | kind |
|---|---|---|
| C=C(C)C#CCC(C)(C)O | 65.0 ± 0.5 |  |
| C=C(C)C#COC(C)(C)C | 79.1 ± 0.4 |  |